Easiest reactions found, calculated (electronic energies, gas phase; reactants and products apart; closed-shell steps only)

COC1=CNC1CO
1. CO/C(C=N)=C/CO; barrier 36 ± 1 kcal/mol, energy change -20 ± 1 kcal/mol  (ring opening)
2. CO/C(C=N)=C\CO; barrier 38 ± 1 kcal/mol, energy change -14 ± 1 kcal/mol  (ring opening)
3. C=O.COC1=CNC1; barrier 43 ± 1 kcal/mol, energy change 23 ± 1 kcal/mol  (loss of formaldehyde)
4. COC1=CN=C1CO.[H][H]; barrier 87 ± 1 kcal/mol, energy change 56 ± 1 kcal/mol  (loss of hydrogen)

CON(C)COC(C)(C)N
1. CC(C)=N.CON(C)CO; barrier 48 ± 1 kcal/mol, energy change 10 ± 1 kcal/mol
2. C/N=C/OC(C)(C)N.CO; barrier 78 ± 1 kcal/mol, energy change -31 ± 1 kcal/mol  (loss of methanol)

C=C=C(F)NN.C=COC=C
1. C#C[C@](F)(NN)[C@H](C)OC=C; barrier 36 ± 1 kcal/mol, energy change -29 ± 1 kcal/mol  (addition)

NOCCC1=C(O)CC=C1
1. NOCCC1C=CCC1=O; barrier 70 ± 1 kcal/mol, energy change -4 ± 1 kcal/mol
2. N.O=CCC1=C(O)CC=C1; barrier 79 ± 1 kcal/mol, energy change -32 ± 1 kcal/mol  (loss of ammonia)
3. NOCCC1=CCCC1=O; barrier 89 ± 1 kcal/mol, energy change -11 ± 1 kcal/mol  ([1,5] hydrogen shift)
4. C/C=C\C(=C=O)CCON; barrier 90 ± 1 kcal/mol, energy change 16 ± 1 kcal/mol

CCC(O)(Br)CS
1. Br.CCC(=O)CS; barrier 32 ± 1 kcal/mol, energy change 13 ± 1 kcal/mol  (loss of hydrogen bromide)
2. Br.C/C=C(\O)CS; barrier 33 ± 1 kcal/mol, energy change 22 ± 1 kcal/mol  (loss of hydrogen bromide)
3. Br.CC/C(O)=C/S; barrier 36 ± 1 kcal/mol, energy change 18 ± 1 kcal/mol  (loss of hydrogen bromide)
4. Br.C/C=C(/O)CS; barrier 41 ± 1 kcal/mol, energy change 24 ± 1 kcal/mol  (loss of hydrogen bromide)
5. CC/C(Br)=C\S.O; barrier 77 ± 1 kcal/mol, energy change 20 ± 1 kcal/mol  (loss of water)
6. C/C=C(\Br)CS.O; barrier 80 ± 1 kcal/mol, energy change 20 ± 1 kcal/mol  (loss of water)

CC(C)=CC1C(=O)N1C
1. C/N=C1\C=CC(C)(C)O1; barrier 32 ± 2 kcal/mol, energy change -30 ± 1 kcal/mol  ([3,3] sigmatropic shift)
2. C/N=C/C=C(C)C.[C-]#[O+]; barrier 36 ± 1 kcal/mol, energy change -18 ± 1 kcal/mol  (retro-[2+1] cycloaddition)
3. C=NC(=O)/C=C/C(C)C; barrier 39 ± 1 kcal/mol, energy change -24 ± 1 kcal/mol
4. C/N=C(/O)C=C=C(C)C; barrier 46 ± 1 kcal/mol, energy change -9 ± 1 kcal/mol
5. C=C(C)/C=C/C(=O)NC; barrier 47 ± 1 kcal/mol, energy change -36 ± 1 kcal/mol

CO/C(=C(/F)OC#N)N(C)S
1. CO/C(C(F)OC#N)=[N+](/C)[S-]; barrier 42 ± 1 kcal/mol, energy change -6 ± 1 kcal/mol  ([1,4] hydrogen shift)
2. CO[C@]1([C@H](F)OC#N)SN1C; barrier 42 ± 1 kcal/mol, energy change -10 ± 1 kcal/mol
3. CO/C(=C(/F)N=C=O)N(C)S; barrier 69 ± 2 kcal/mol, energy change -33 ± 1 kcal/mol  ([1,3] shift of a group)

C/C(F)=C\O.C=CCP
1. C[C@H](CP)[C@](C)(F)C=O; barrier 22 ± 1 kcal/mol, energy change -36 ± 1 kcal/mol  (addition)
2. CC(F)(C=O)CCCP; barrier 26 ± 1 kcal/mol, energy change -36 ± 1 kcal/mol  (addition)
3. C=C(F)[C@H](O)[C@H](C)CP; barrier 36 ± 1 kcal/mol, energy change -24 ± 1 kcal/mol  (addition)
4. C/C(F)=C\OC(C)CP; barrier 44 ± 1 kcal/mol, energy change -18 ± 1 kcal/mol  (addition)

C/C=C/C(F)(F)OCO
1. C/C=C/C(O)(F)F.C=O; barrier 52 ± 1 kcal/mol, energy change 15 ± 1 kcal/mol  (loss of formaldehyde)
2. C/C=C/C(=O)F.OCF; barrier 57 ± 1 kcal/mol, energy change 5 ± 1 kcal/mol
3. CCC=C(F)F.O=CO; barrier 57 ± 1 kcal/mol, energy change 7 ± 1 kcal/mol  (loss of formic acid)
4. CCC1OCOC1(F)F; barrier 63 ± 1 kcal/mol, energy change -8 ± 1 kcal/mol
5. CC1CC(F)(F)OCO1; barrier 67 ± 1 kcal/mol, energy change -15 ± 1 kcal/mol
6. C=O.CC(O)C=C(F)F; barrier 69 ± 1 kcal/mol, energy change 33 ± 1 kcal/mol  (loss of formaldehyde)
7. CC=C=C(F)OCO.F; barrier 70 ± 1 kcal/mol, energy change 47 ± 1 kcal/mol  (loss of hydrogen fluoride)

C=C(C)NC.O=C=C1N=N1
1. CNC1(C)CC(=O)C2=NN21; barrier 6 ± 1 kcal/mol, energy change -32 ± 1 kcal/mol  ([4+2] cycloaddition)
2. CNC1(C)CN2N=C2C1=O; barrier 12 ± 1 kcal/mol, energy change -27 ± 1 kcal/mol  ([4+2] cycloaddition)
3. C=C(C)NCC(=O)C1=NN1; barrier 43 ± 2 kcal/mol, energy change -32 ± 1 kcal/mol  (addition)

CNC#CF.O=CSC=S
1. C[NH+]=C=C(F)C([O-])SC=S; barrier 7 ± 1 kcal/mol, energy change 6 ± 1 kcal/mol  (addition)
2. CN(C#CF)C(S)SC=O; barrier 16 ± 1 kcal/mol, energy change -16 ± 1 kcal/mol  (addition)
3. CN/C(C=O)=C(\F)SC=S; barrier 30 ± 1 kcal/mol, energy change -61 ± 1 kcal/mol
4. CN(C#CF)C(O)SC=S; barrier 32 ± 1 kcal/mol, energy change -9 ± 1 kcal/mol  (addition)

NOCCCS
1. C=CCS.NO; barrier 69 ± 1 kcal/mol, energy change 16 ± 1 kcal/mol
2. C=CCON.S; barrier 74 ± 1 kcal/mol, energy change 22 ± 1 kcal/mol  (loss of hydrogen sulfide)
3. C=S.CCON; barrier 85 ± 1 kcal/mol, energy change 26 ± 1 kcal/mol